Calculated reactions and barriers (gas phase, no zero-point energy; reactants and products apart; closed-shell steps only; machine-learned potential)

reactant: CCOC(=[NH:1])[NH2:2].ClC1C[CH:3]=[CH:4]O1
product: CCOC([NH:1][C@H:4]1O[C@@H](Cl)C[CH2:3]1)=[NH:2]
bonds: broken N2–H5; formed N1–C4, H5–C3
reaction energy: -20.6 ± 0.8 kcal/mol
barrier: 35.8 ± 0.8 kcal/mol

reactant: CCOC(=N)[NH2:1].ClC1C[CH:2]=[CH:3]O1
product: CCOC(=N)[NH:1][C@@H:3]1O[C@@H](Cl)C[CH2:2]1
bonds: broken N1–H4; formed N1–C3, H4–C2
reaction energy: -22.5 ± 0.8 kcal/mol
barrier: 54.4 ± 0.8 kcal/mol

reactant: CCOC(=N)[NH2:1].ClC1C[CH:2]=[CH:3]O1
product: CCOC(=N)[NH:1][C@@H:2]1C[C@H](Cl)O[CH2:3]1
bonds: broken N1–H4; formed N1–C2, H4–C3
reaction energy: -18.4 ± 0.8 kcal/mol
barrier: 69.7 ± 0.8 kcal/mol

* * *

reactant: CC(C)[C:2](C#[CH:1])(NO)[CH2:3][SH:4]
product: CC(C)[C:2](=C=[CH2:1])NO.[CH2:3]=[S:4]
bonds: broken C2–C3, S4–H5; formed C1–H5
reaction energy: 25.3 ± 0.7 kcal/mol
barrier: 43.2 ± 0.7 kcal/mol

reactant: CC(C)C(C[SH:3])(NO)[C:2]#[CH:1]
product: CC(C)C1(NO)C[S:3][CH:1]=[CH:2]1
bonds: broken S3–H4; formed C1–S3, C2–H4
reaction energy: -33.9 ± 0.7 kcal/mol
barrier: 58.9 ± 0.7 kcal/mol

reactant: CC(C)C(C[SH:3])(NO)[C:2]#[CH:1]
product: CC(C)C1(NO)C[S:3][C:2]1=[CH2:1]
bonds: broken S3–H4; formed C1–H4, C2–S3
reaction energy: -20.4 ± 0.7 kcal/mol
barrier: 68.3 ± 2.1 kcal/mol

reactant: C#C[C:1](NO)(C(C)C)[CH2:2][SH:3]
product: C#C[CH:1](NO)C(C)C.[CH2:2]=[S:3]
bonds: broken C1–C2, S3–H4; formed C1–H4
reaction energy: 27.4 ± 0.7 kcal/mol
barrier: 79.6 ± 0.7 kcal/mol

* * *

reactant: CC(C)C1=C([C:1](=O)[F:2])[NH:3]1
product: CC(C)C1=[N:3]C1=[C:1]=O.[FH:2]
bonds: broken C1–F2, N3–H4; formed F2–H4
reaction energy: 14.4 ± 0.6 kcal/mol
barrier: 41.0 ± 0.6 kcal/mol

reactant: C[CH:1](C)[C:2]1=[C:3](C(=O)F)N1
product: C[C:1]1(C)[C@H:2]2N[C@@:3]12C(=O)F
bonds: broken C1–H4; formed C1–C3, C2–H4
reaction energy: -14.8 ± 0.6 kcal/mol
barrier: 52.8 ± 0.6 kcal/mol

reactant: CC(C)C1=[C:1](C(=O)F)[NH:2]1
product: CC(C)C1=[N:2][CH:1]1C(=O)F
bonds: broken N2–H3; formed C1–H3
reaction energy: -36.1 ± 0.7 kcal/mol
barrier: 82.2 ± 2.1 kcal/mol

* * *

reactant: C[C:1](CF)(/C(S)=N\[NH2:3])[NH2:2]
product: C/[C:1](CF)=C(/S)N=[NH:3].[NH3:2]
bonds: broken C1–N2, N3–H4; formed N2–H4
reaction energy: 18.9 ± 0.6 kcal/mol
barrier: 46.9 ± 0.6 kcal/mol

reactant: N[C:2](CF)(/C(S)=N\[NH2:3])[CH3:1]
product: N/[C:2](CF)=C(/S)N=[NH:3].[CH4:1]
bonds: broken C1–C2, N3–H4; formed C1–H4
reaction energy: 16.4 ± 0.6 kcal/mol
barrier: 72.8 ± 0.6 kcal/mol

* * *

reactant: C/[CH:3]=[C:4](\C)[BH:5]P.CO[C:1](CF)=[S:2]
product: CO[C:1]1(CF)[S+:2]2[C:4](C)([CH:3]1C)[BH-:5]2P
bonds: formed C1–C3, S2–C4, S2–B5
reaction energy: -16.1 ± 0.9 kcal/mol
barrier: 21.4 ± 0.9 kcal/mol

reactant: C/[CH:3]=C(/BP)[CH3:4].CO[C:1](CF)=[S:2]
product: CO[C@:1](CF)([SH:2])[C@@H:3](C)C(BP)=[CH2:4]
bonds: broken C4–H5; formed C1–C3, S2–H5
reaction energy: -4.2 ± 0.8 kcal/mol
barrier: 36.4 ± 0.9 kcal/mol

reactant: C/C(=[CH:3]\C)[BH:4]P.CO[C:1](CF)=[S:2]
product: CO[C@H:1](CF)[S:2][C@H:3](C)/C(C)=[B:4]/P
bonds: broken B4–H5; formed C1–H5, S2–C3
reaction energy: 12.6 ± 0.8 kcal/mol
barrier: 43.4 ± 0.9 kcal/mol

* * *

reactant: CC(=[CH2:3])[N:4]1C(F)=C[O:5]1.CC=[C:1]=[C:2](C)P
product: C/C=[C:1]1/[C:2](C)(P)[CH2:3]C(C)=[N+:4]1/C(F)=C\[O-:5]
bonds: broken N4–O5; formed C1–N4, C2–C3
reaction energy: -91.9 ± 1.0 kcal/mol
barrier: 39.3 ± 1.0 kcal/mol